[4+2] cycloaddition, calculated (gas phase, no zero-point energy; relative to separate molecules; ±0.8 kcal/mol)

reaction energy, barrier in kcal/mol
C=NCc1ccccc1.c1ccncc1>>C=NC[C@@]12C=C[C@@H](C=C1)[C@H]1C=CC=N[C@H]12  30.8  49.3
C/N=C/[Si](C)(C)C.c1c[nH]cn1>>CN1[C@H]2C=N[C@H](N2)[C@H]1[Si](C)(C)C  5.0  30.8
C/N=C\C#N.C=CC=C>>C/N=C\C1=NCC=CC1  -21.5  27.8
C/N=C/C(=O)OC.Nc1ccccc1>>COC(=O)[C@H]1N(C)[C@@H]2C=C[C@@]1(N)C=C2  15.8  34.4
C=CO.C=NCc1ccc(C)cc1>>C=NCC1=C[C@H]2C(C)=C[C@@H]1C[C@H]2O  -0.5  39.0
C=NC.c1c[nH]cn1>>CN1C[C@H]2N=C[C@@H]1N2  4.9  30.1
C/N=C/OC(C)=O.C=CC(=C)C>>C/N=C/OC1(C)CC(C)=CCO1  -13.1  37.0
C=NCC(F)F.c1ccoc1>>FC(F)CN1C[C@H]2C=C[C@@H]1O2  -3.7  27.0
C/N=C/CC(=O)O.c1cc[nH]c1>>C/N=C/C[C@]1(O)O[C@@H]2C=C[C@H]1N2  25.5  42.7
C#C/C=N\C.C=CC=C>>C#CC1CC=CCN1C  -32.8  22.2
C/N=C\Br.c1cc[nH]c1>>CN1[C@H]2C=C[C@H](N2)[C@@H]1Br  6.2  32.6
C/N=C/c1ccncc1.c1ccoc1>>C/N=C/C1=C[C@H]2N=C[C@@H]1[C@H]1OC=C[C@H]12  6.1  34.4
C=CC(=C)OC.C=NCBr>>COC1=CCCN(CBr)C1  -36.6  28.5
C=NCCl.c1cc[nH]c1>>ClCN1C[C@H]2C=C[C@@H]1N2  3.1  32.7
C/N=C/[SiH3].Nc1ccccc1>>CN1[C@H]([SiH3])[C@@H]2C=C[C@@]1(N)C=C2  15.2  34.9